Computed activation energies (gas phase, no zero-point energy; relative to the pair in contact; machine-learned potential, ±0.4 kcal/mol)

From COCSC.[OH-]
- CO[CH-]SC.O: barrier 7.0 kcal/mol  (hydrogen transfer between molecules)
- O.[CH2-]SCOC: barrier 7.6 kcal/mol  (hydrogen transfer between molecules)
- CO.COC[S-]: barrier 21.7 kcal/mol  (substitution at carbon)
- COCO.C[S-]: barrier 22.8 kcal/mol  (substitution at carbon)
- CO.CSC[O-]: barrier 24.0 kcal/mol  (substitution at carbon)
From COCBr.[OH-]
- O.[Br-].[CH]OC: barrier 4.5 kcal/mol  (loss of bromide)
- COCO.[Br-]: barrier 4.6 kcal/mol  (substitution at carbon)
- O.[CH2-]OCBr: barrier 13.0 kcal/mol  (hydrogen transfer between molecules)